Isomers by computed energy, kcal/mol (gas phase, no zero-point energy; best shapes found; machine-learned potential, ±0.6 kcal/mol)

| isomer | energy |
|---|---|
| O=C1CC(N[SiH](O)O)=N1 | 0.0 |
| C=C(N=C=O)N(O)[SiH2]O | 87.8 |
| O=C1CC(N(O)[SiH2]O)=N1 | 89.8 |